Isomers by computed energy, kcal/mol (gas phase, no zero-point energy; best shapes found; from a machine-learned potential)

| isomer | energy |
|---|---|
| C=C(O)/C(C)=N\O | 0.0 |
| C=C(O)C(=C)NO | 14.7 ± 0.5 |
| ONC1=C(O)CC1 | 22.5 ± 0.5 |
| C=C([O-])/C(C)=[NH+]\O | 33.1 ± 0.5 |

| isomer | energy |
|---|---|
| O=C=C/C(F)=C\C=S | 0.0 |
| O=C=C=C(F)/C=C/S | 13.1 ± 0.6 |
| O=C=C=C(F)CC=S | 19.2 ± 0.6 |
| O=C=C1C(F)=CC1S | 22.0 ± 0.6 |
| OC#C/C(F)=C\C=S | 33.8 ± 0.6 |
| O=C(S)C1=CC=C1F | 41.9 ± 0.6 |

| isomer | energy |
|---|---|
| O=C1N=C(Br)CN1 | 0.0 |
| N=C1N=C(Br)CO1 | 17.4 ± 0.5 |
| C=C(Br)NN=C=O | 46.8 ± 0.5 |
| C=C(Br)N1NC1=O | 68.4 ± 0.5 |

| isomer | energy |
|---|---|
| C/N=C(\C#CCN)CF | 0.0 |
| C=NC(=C=CCN)CF | 3.5 ± 0.6 |
| NCC1=C=C(CF)NC1 | 11.5 ± 0.6 |

| isomer | energy |
|---|---|
| CC1(O)OCCC=C1N=N | 0.0 |
| CC(=O)C1=NNC1CCO | 6.8 ± 0.7 |
| C[C@]1(O)OCC[C@H]2NN=C21 | 8.2 ± 0.7 |
| C[C@]1(O)OCCC2=[NH+][N-][C@H]21 | 29.4 ± 0.7 |

| isomer | energy |
|---|---|
| C/C=C1\[C]N(N)SCC1 | 0.0 |
| CC1C2=C1N(N)SCC2 | 16.8 ± 0.6 |
| CC1C(CC[S-])=C1N=[NH2+] | 42.4 ± 2.1 |

| isomer | energy |
|---|---|
| O=CN1CC(=O)C(Cl)C1 | 0.0 |
| O=CN1CC(O)=C(Cl)C1 | 6.0 ± 0.6 |
| CN(C=O)CC(Cl)=C=O | 24.4 ± 0.6 |

| isomer | energy |
|---|---|
| CC/C(=C/C#N)O[SiH](O)N=O | 0.0 |
| CCC(=O)C=C=N[SiH](O)N=O | 19.2 ± 2.1 |
| CCC(=O)C=C=N/[Si](O)=[NH+]/[O-] | 29.3 ± 2.1 |
| CC/C(O)=C/C#[N+]/[Si](O)=N/[O-] | 39.6 ± 2.1 |
| CCC(O)=C=C=N[SiH](O)N=O | 42.1 ± 2.1 |

| isomer | energy |
|---|---|
| N=CC#CC(=S)N=N | 0.0 |
| N=CC1=C=C([S-])N=[NH+]1 | 8.5 ± 2.1 |
| N=CC#CC12NN1S2 | 31.8 ± 0.6 |

| isomer | energy |
|---|---|
| CC(C)=CC=C(F)F | 0.0 |
| CC1(C)C=CC1(F)F | 4.2 ± 0.6 |
| C[C@]12C[C@H]1CC2(F)F | 6.2 ± 0.6 |
| CC1(C)C(F)=CC1F | 9.8 ± 0.6 |